Lowest calculated barriers found (electronic energies, gas phase; relative to separate molecules; products apart, ions in contact; from a machine-learned potential)

{"reactant": "CC=C=NCC=O", "reactions_ev": [{"product": "C=COC(C)C#N", "barrier": 1.29, "reaction_energy": -0.56, "error": 0.02, "type": "[3,3] sigmatropic shift"}, {"product": "C/C=C1\\N=CCO1", "barrier": 1.85, "reaction_energy": -0.84, "error": 0.02}, {"product": "C/C=C1/N=CCO1", "barrier": 1.9, "reaction_energy": -0.87, "error": 0.02}, {"product": "CCC#[N+]/C=C\\[O-]", "barrier": 2.57, "reaction_energy": 0.36, "error": 0.02, "type": "[1,4] hydrogen shift"}, {"product": "CC=C=N/C=C/O", "barrier": 2.87, "reaction_energy": 0.2, "error": 0.02, "type": "[1,3] hydrogen shift"}, {"product": "CC(C=O)C1=NC1", "barrier": 2.88, "reaction_energy": 0.33, "error": 0.02}, {"product": "C=CC1=NCCO1", "barrier": 2.97, "reaction_energy": -1.02, "error": 0.02}]}
{"reactant": "C=C[C@@]1(NC)C[C@@]1(C)Br", "reactions_ev": [{"product": "C=CC(Br)(NC)C(=C)C", "barrier": 1.32, "reaction_energy": -0.48, "error": 0.03}, {"product": "Br.C=CC1(NC)C=C1C", "barrier": 2.95, "reaction_energy": 1.74, "error": 0.03, "type": "loss of hydrogen bromide"}, {"product": "C=CC1([NH2+]C)C=C1C.[Br-]", "barrier": 2.98, "reaction_energy": 2.33, "error": 0.03, "type": "loss of bromide"}]}
{"reactant": "C=C(C)C[C@@H](O)[C@H](F)SS", "reactions_ev": [{"product": "C=C(C)CC(O)C=S=S.F", "barrier": 1.87, "reaction_energy": 0.77, "error": 0.03, "type": "loss of hydrogen fluoride"}, {"product": "C=C(C)C.O=CC(F)SS", "barrier": 1.9, "reaction_energy": 0.79, "error": 0.03}, {"product": "C=C(C)C/C=C(/F)SS.O", "barrier": 2.92, "reaction_energy": 0.59, "error": 0.03, "type": "loss of water"}, {"product": "C=C(C)/C=C/C(F)SS.O", "barrier": 3.21, "reaction_energy": 0.41, "error": 0.03, "type": "loss of water"}]}
{"reactant": "C=C(P)OC(=S)Cl", "reactions_ev": [{"product": "C=C=P.O=C(S)Cl", "barrier": 1.71, "reaction_energy": 0.49, "error": 0.02}, {"product": "C#CP.O=C(S)Cl", "barrier": 1.9, "reaction_energy": 0.66, "error": 0.02}, {"product": "C=C=[PH2]Cl.O=C=S", "barrier": 2.17, "reaction_energy": 0.11, "error": 0.02}, {"product": "O=C(P)CC(=S)Cl", "barrier": 2.24, "reaction_energy": -0.53, "error": 0.02, "type": "[1,3] shift of a group"}, {"product": "C=C1OC(Cl)SP1", "barrier": 2.27, "reaction_energy": -1.02, "error": 0.02}, {"product": "C=C1OC(S)(Cl)P1", "barrier": 2.98, "reaction_energy": 0.22, "error": 0.02}]}
{"reactant": "C/C=C1\\OB1O.NC(=S)C1=CS1", "reactions_ev": [{"product": "CC1[S+]2[CH-]C2(C(N)=S)C12OB2O", "barrier": 0.58, "reaction_energy": -0.87, "error": 0.04, "type": "[2+2] cycloaddition"}]}
{"reactant": "CON(N)CCCl", "reactions_ev": [{"product": "CO.N=NCCCl", "barrier": 1.66, "reaction_energy": -0.51, "error": 0.02, "type": "loss of methanol"}, {"product": "CO.N/N=C/CCl", "barrier": 1.98, "reaction_energy": -0.75, "error": 0.02, "type": "loss of methanol"}, {"product": "C=O.NNCCCl", "barrier": 2.06, "reaction_energy": -0.5, "error": 0.09, "type": "loss of formaldehyde"}, {"product": "C=CN(N)OC.Cl", "barrier": 2.69, "reaction_energy": 0.78, "error": 0.02, "type": "loss of hydrogen chloride"}]}